Isomers, calculated energies in kcal/mol (gas phase, electronic energies; best shapes found)

isomer,energy
C=C1NNCC(C)=C1N,0.0
CC1=C(N)C2(C)NN2C1,6.2 ± 0.6
CC1=[NH+]NCC(C)=C1[NH-],31.3 ± 2.1

---

isomer,energy
C#CC(=C=O)C(=O)OCC=N,0.0
C#CC(=C=O)C(=O)ONC=C,35.8 ± 0.8
C=CNOC1=C2C(=O)C2=CO1,83.5 ± 0.8

---

isomer,energy
CCC1(C)CCC/C(=C\N)C1,0.0
C=C(C=N)CC(C)(CC)CC,17.9 ± 0.8
C=C(CC)C/C(=C/N)CCC,19.8 ± 0.8

---

isomer,energy
CNC#CN(N)C=O,0.0
C/N=C\[C]N(N)C=O,11.4 ± 0.6
C=[NH+]/[C-]=C/N(N)C=O,19.3 ± 0.6

---

isomer,energy
CN=C=CN=C=O,0.0
C/N=C1/C=NC1=O,8.1 ± 0.5
C=N[C]CN=C=O,16.4 ± 0.5
O=C/N=C\C1=NC1,24.8 ± 0.5
C=[N+]=C=C/N=C\[O-],31.4 ± 0.5

---

isomer,energy
C=C1N[C@H](C)C[C@@H]1C,0.0
C=C(/N=C/C)C(C)C,13.2 ± 0.6
CC1CC(C(C)C)=N1,16.2 ± 0.6
C=CNC(=C)C(C)C,17.1 ± 0.6